Calculated start, saddle point and product (gas phase, electronic energies; from a machine-learned potential, ±0.03 eV)

C[C@H](Cl)O[C@@H](P)NO → C=COC(P)NO.Cl (loss of hydrogen chloride)

Start (Å)
C 0.42 0.83 -2.56
C -0.24 0.31 -1.32
Cl -1.73 1.31 -0.96
O 0.67 0.37 -0.29
C 0.34 -0.19 0.97
P -0.20 1.17 2.16
N -0.64 -1.26 0.84
O -0.55 -2.05 2.03
H -0.29 0.81 -3.40
H 1.27 0.20 -2.80
H 0.76 1.85 -2.40
H -0.64 -0.70 -1.44
H 1.25 -0.66 1.34
H 0.15 0.44 3.32
H 1.03 1.86 2.12
H -1.58 -0.87 0.89
H -0.35 -2.93 1.68

Saddle point (Å), 1.72 eV above the start
C 0.50 0.71 -2.53
C 0.57 -0.03 -1.33
Cl -2.35 0.54 -1.48
O 0.76 0.57 -0.22
C 0.41 -0.10 1.04
P -0.03 1.31 2.20
N -0.65 -1.04 0.77
O -0.97 -1.60 2.05
H -0.69 0.77 -2.38
H 0.68 0.14 -3.43
H 0.90 1.71 -2.49
H 0.30 -1.08 -1.30
H 1.29 -0.65 1.37
H 0.15 0.53 3.36
H 1.30 1.81 2.24
H -1.48 -0.53 0.44
H -1.01 -2.54 1.87

Product (Å), 0.60 eV from the start
C 0.88 0.50 -2.52
C 0.84 -0.03 -1.30
Cl -2.69 0.70 -1.89
O 0.53 0.73 -0.21
C 0.33 0.00 0.98
P 0.18 1.29 2.32
N -0.88 -0.79 0.79
O -1.12 -1.49 2.02
H -1.46 0.42 -2.13
H 1.16 -0.12 -3.36
H 0.69 1.55 -2.69
H 1.03 -1.07 -1.11
H 1.15 -0.70 1.16
H 0.34 0.39 3.39
H 1.55 1.65 2.30
H -1.67 -0.15 0.69
H -1.20 -2.40 1.73

Changing bonds at start, saddle and product (Å; atoms numbered as listed): C1–H9 1.09, 1.21, 2.38; C2–Cl3 1.83, 2.98, 3.65; Cl3–H9 2.88, 1.91, 1.29


C/C=N/C(N)SCNC → CC(/N=C/N)[NH+](C)C[S-] ([3,3] sigmatropic shift)

Start (Å)
C -3.09 -0.21 0.33
C -1.77 0.32 -0.12
N -1.05 1.05 0.63
C 0.20 1.51 0.06
N 0.37 2.94 0.16
S 1.60 0.80 0.98
C 1.12 -0.95 0.96
N 1.01 -1.49 -0.38
C 2.30 -1.69 -1.02
H -3.89 0.18 -0.30
H -3.27 0.08 1.36
H -3.11 -1.30 0.24
H -1.44 0.05 -1.13
H 0.29 1.22 -0.99
H -0.31 3.40 -0.42
H 0.20 3.22 1.12
H 1.89 -1.43 1.57
H 0.16 -1.05 1.47
H 0.52 -2.37 -0.32
H 2.76 -0.72 -1.20
H 2.15 -2.18 -1.99
H 2.99 -2.29 -0.43

Saddle point (Å), 1.10 eV above the start
C -1.96 -1.11 -0.47
C -0.79 -0.16 -0.43
N -0.96 0.92 0.37
C -0.09 1.94 0.09
N -0.23 3.02 0.97
S 1.90 1.16 0.25
C 1.29 -0.27 1.13
N 0.48 -1.14 0.22
C 1.26 -1.81 -0.82
H -2.77 -0.65 -1.04
H -2.33 -1.27 0.55
H -1.72 -2.07 -0.93
H -0.35 0.01 -1.42
H 0.04 2.23 -0.96
H -0.16 3.93 0.54
H -1.04 2.92 1.54
H 2.10 -0.86 1.55
H 0.60 0.04 1.91
H -0.01 -1.83 0.78
H 1.84 -1.05 -1.34
H 0.59 -2.31 -1.52
H 1.93 -2.55 -0.38

Product (Å), 0.27 eV from the start
C -1.58 -1.01 -1.09
C -0.49 -0.16 -0.47
N -1.07 0.76 0.48
C -0.74 1.98 0.31
N -1.23 2.97 1.09
S 2.50 0.83 -0.26
C 1.60 -0.11 0.94
N 0.49 -1.00 0.31
C 1.11 -2.07 -0.50
H -2.33 -0.34 -1.51
H -2.08 -1.62 -0.33
H -1.21 -1.65 -1.89
H 0.13 0.33 -1.22
H -0.06 2.30 -0.48
H -0.76 3.85 1.09
H -1.71 2.71 1.93
H 2.22 -0.84 1.48
H 1.06 0.49 1.67
H -0.04 -1.41 1.08
H 1.68 -1.58 -1.28
H 0.35 -2.73 -0.90
H 1.79 -2.63 0.14

Changing bonds at start, saddle and product (Å; atoms numbered as listed): C4–S6 1.82, 2.15, 3.49; C2–N8 3.33, 1.72, 1.51


C=C(F)C(=C)N(C)C → C=C(F)[C-](C)[N+](=C)C ([1,4] hydrogen shift)

Start (Å)
C 0.74 2.26 0.69
C -0.30 1.76 0.05
F -1.15 2.60 -0.58
C -0.71 0.35 -0.04
C -1.99 0.04 -0.30
N 0.30 -0.58 0.27
C -0.17 -1.92 0.54
C 1.41 -0.61 -0.68
H 0.92 3.33 0.71
H 1.40 1.60 1.22
H -2.71 0.82 -0.44
H -2.33 -0.98 -0.35
H -0.94 -1.90 1.31
H 0.67 -2.51 0.91
H -0.57 -2.42 -0.35
H 2.24 -1.16 -0.24
H 1.12 -1.10 -1.62
H 1.74 0.40 -0.91

Saddle point (Å), 3.23 eV above the start
C 0.66 2.27 1.12
C -0.28 1.75 0.32
F -1.11 2.59 -0.34
C -0.59 0.37 0.12
C -1.43 -0.10 -0.92
N 0.44 -0.58 0.33
C 0.01 -1.89 0.81
C 1.14 -0.65 -0.90
H 0.78 3.34 1.21
H 1.30 1.61 1.68
H -2.11 0.60 -1.40
H -1.86 -1.09 -0.82
H -0.68 -1.75 1.64
H 0.88 -2.43 1.18
H -0.46 -2.49 0.03
H 1.94 -1.38 -0.93
H -0.34 -0.53 -1.63
H 1.39 0.32 -1.31

Product (Å), 1.15 eV from the start
C 0.87 2.41 0.33
C -0.14 1.68 -0.18
F -1.09 2.39 -0.84
C -0.46 0.28 -0.16
C -1.87 -0.16 -0.43
N 0.49 -0.66 0.11
C 0.01 -2.05 0.17
C 1.80 -0.50 0.34
H 0.85 3.47 0.18
H 1.63 1.98 0.96
H -2.50 0.72 -0.49
H -2.26 -0.79 0.36
H -0.66 -2.17 1.02
H 0.87 -2.70 0.30
H -0.51 -2.30 -0.74
H 2.39 -1.39 0.40
H -1.97 -0.70 -1.37
H 2.25 0.46 0.22

Bond lengths, start to saddle to product (Å; atoms in order): C8–H17 1.10, 1.65, 4.15; C5–H17 3.56, 1.37, 1.09